Loss of hydrogen cyanide: 12 computed examples (gas phase, electronic energies; products apart; closed-shell steps only; from a machine-learned potential)

(barrier, reaction energy; kJ/mol)
C=NC(C)/C(S)=C/C | C#N.C/C=C(/S)CC | 199 ± 2 | +20 ± 2
C=CN(N=C)C(C)(O)S | C#N.C/C=N/C(C)(O)S | 136 ± 3 | -84 ± 3
C=NC(=C=C(C)CC)OC | C#N.CCC(C)C#COC | 224 ± 3 | +72 ± 3
CCC(F)N(C)C=N | C#N.CCC(F)NC | 281 ± 2 | +61 ± 2
COC(OC=N)PO | C#N.COC(O)PO | 281 ± 2 | +44 ± 2
C[C@@]1(O)N[C@]1(C)SCC=N | C#N.CS[C@@]1(C)N[C@@]1(C)O | 442 ± 3 | +38 ± 3
C=NOC1=CC(C)(S)C1 | C#N.CC1(S)CC(=O)C1 | 103 ± 3 | -168 ± 3
C=NC(/C=N/C)(CO)CF | C#N.CN/C=C(/CO)CF | 200 ± 3 | +29 ± 3
C=NP1NC=NN1C | C#N.CN1N=CNP1 | 201 ± 2 | +90 ± 2
CC(F)C(=N)C#N | C#N.CC(F)C#N | 387 ± 9 | +48 ± 2
CC/C(C)=C(\C)OC#N | C#N.C=C(CC)C(C)=O | 241 ± 3 | -9 ± 3
CC(C)(F)N1C=N1 | C#N.C/N=C(\C)F | 163 ± 2 | -149 ± 2